Computed reactions, easiest found (gas phase, no zero-point energy; products apart; closed-shell steps only; ±0.6 kcal/mol)

product, barrier, reaction energy (kcal/mol)

COC(OC)=C(C)F
CC(F)=C=O.COC	70.4	22.8
C=C=C(OC)OC.F	75.3	27.2  (loss of hydrogen fluoride)
COC1=C(C)CO1.F	96.4	12.5  (loss of hydrogen fluoride)